Isomers by computed energy, kcal/mol (electronic energies, gas phase; best shapes found; ±0.4 kcal/mol)

CC(=O)C(C)=P  0.0
C=C(P)C(C)=O  2.7
C=C(C)C(=O)P  4.7
CC(=P)CC=O  8.0
C=C(O)C(C)=P  10.5
CC1(C)PC1=O  13.6
CC1(P)CC1=O  26.9